Calculated reaction energies (gas phase, no zero-point energy; relative to separate molecules; products apart, ions in contact; closed-shell steps only)

SCCO[CH:2]([CH3:1])[F:3]>>SCCO[CH:2]=[CH2:1].[FH:3]
broken C1-H4, C2-F3; formed F3-H4
ΔE = 20 ± 1 kcal/mol

CC(F)[O:1][CH2:2][CH2:3]S>>CC(F)[OH:1].S[CH:3]=[CH2:2]
broken O1-C2, C3-H4; formed O1-H4
ΔE = 16 ± 1 kcal/mol

CC(F)O[CH2:1][CH2:2][SH:3]>>CC(F)O[CH:1]=[CH2:2].[SH2:3]
broken C1-H4, C2-S3; formed S3-H4
ΔE = 20 ± 1 kcal/mol

C[CH:1](F)[O:2]CC[SH:3]>>C[CH:1](F)[S:3]CC[OH:2]
broken C1-O2, S3-H4; formed C1-S3, O2-H4
ΔE = 0 ± 1 kcal/mol

C[CH:1]([F:2])[O:3][CH2:4]CS>>C[CH:1]=[O:3].SC[CH2:4][F:2]
broken C1-F2, O3-C4; formed F2-C4
ΔE = 15 ± 1 kcal/mol

CC(F)O[CH2:1][CH2:2][SH:3]>>CC(F)O[CH3:1].[CH2:2]=[S:3]
broken C1-C2, S3-H4; formed C1-H4
ΔE = 29 ± 1 kcal/mol

* * *

C[C@H:3]1[C@@H]([CH+:1]CCO)[CH2:2]1>>C[C@@H:3]1[C@H]([CH2+:2])[C@H:1]1CCO
broken C2-C3; formed C1-C3
ΔE = 4 ± 1 kcal/mol

C[C@H:2]1C[C@H:1]1[CH+]CC[OH:3]>>C[CH2:2]C[C:1]1=CCC[OH+:3]1
broken C1-C2, C1-H4; formed C1-O3, C2-H4
ΔE = -10 ± 1 kcal/mol

* * *

CN[C@H:1]1[C@H:2](C)C[C@H:3]1[Br:4]>>C/[NH+]=[CH:1]/[C@@H:3]1C[C@H:2]1C.[Br-:4]
broken C1-C2, C3-Br4; formed C2-C3
ΔE = 2 ± 1 kcal/mol

CN[C@H]1[C@H](C)[CH2:1][C@H:2]1[Br:3]>>CN[C@H]1[C@H](C)[CH:1]=[CH:2]1.[BrH:3]
broken C1-H4, C2-Br3; formed Br3-H4
ΔE = 28 ± 1 kcal/mol

CN[C@H]1[C@H](C)[CH2:1][C@H:2]1[Br:3]>>CN[C@H]1[C@H](C)[C@@H:1]([Br:3])[CH2:2]1
broken C1-H4, C2-Br3; formed C1-Br3, C2-H4
ΔE = 0 ± 1 kcal/mol

C[NH:1][C@@H:2]1[C@H](Br)C[C@H:3]1C>>C[C:3]1=[CH:2]C(Br)C1.C[NH2:1]
broken N1-C2, C3-H4; formed N1-H4
ΔE = 23 ± 1 kcal/mol

* * *

Cl/[CH:4]=[CH:3]/C/[CH:2]=N\[NH2:1]>>Cl[CH2:4][C@@H:3]1C[C@@H:2]1N=[NH:1]
broken N1-H5; formed C2-C3, C4-H5
ΔE = 8 ± 1 kcal/mol

N/N=C\C/[CH:1]=[CH:2]/[Cl:3]>>N/N=C\C[C:1]#[CH:2].[ClH:3]
broken C1-H4, C2-Cl3; formed Cl3-H4
ΔE = 29 ± 1 kcal/mol

N/[N:1]=[CH:2]\C/C=C/Cl>>N[NH:1][C:2]C/C=C/Cl
broken C2-H3; formed N1-H3
ΔE = 41 ± 1 kcal/mol

* * *

C[BH-]1[NH2+]N(CN[PH2:3])[C:1]1=[O:2]>>C[BH-]1[NH2+]N2CN[PH:3][O:2][CH:1]12
broken P3-H4; formed C1-H4, O2-P3
ΔE = 5 ± 1 kcal/mol

* * *

BrC1=C2CC[N:2]2[S:1]1>>BrC(C1=[N:2]CC1)=[S:1]
broken S1-N2
ΔE = -35 ± 1 kcal/mol

* * *

C=[C:3]([CH:2](C#[CH:1])N=O)[OH:4]>>C=[C:3]=[O:4].O=N[CH:2]=C=[CH2:1]
broken C2-C3, O4-H5; formed C1-H5
ΔE = 10 ± 1 kcal/mol

C#C[CH:1](N=[O:2])C(=C)O>>C#C/[C:1](=N\[OH:2])C(=C)O
broken C1-H3; formed O2-H3
ΔE = -25 ± 1 kcal/mol

* * *

CO[C:1](/C(N)=C/N)([NH2:2])[OH:3]>>CO[C:1](/C(N)=C/N)=[O:3].[NH3:2]
broken C1-N2, O3-H4; formed N2-H4
ΔE = -10 ± 1 kcal/mol

C[O:1][C:2](N)(/C(N)=C/N)[OH:3]>>C[OH:1].N/C=C(\N)[C:2](N)=[O:3]
broken O1-C2, O3-H4; formed O1-H4
ΔE = -5 ± 1 kcal/mol

C[O:1][C:2](O)(/C(N)=C/N)[NH2:3]>>C[OH:1].N/C=C(\N)[C:2](O)=[NH:3]
broken O1-C2, N3-H4; formed O1-H4
ΔE = 9 ± 1 kcal/mol

* * *

C[C:1]1([NH2:2])CC(=O)[C:3](S)=C[NH:4]1>>C[C:1](CC(=O)[CH:3](S)C=[NH:4])=[NH:2]
broken C1-N4, N2-H5; formed C3-H5
ΔE = 21 ± 1 kcal/mol

C[C:1]1([NH2:2])CC(=O)C(S)=C[NH:3]1>>C[C:1]1=[N:3]C=C(S)C(=O)C1.[NH3:2]
broken C1-N2, N3-H4; formed N2-H4
ΔE = 15 ± 1 kcal/mol

C[C:1]1([NH2:2])NC=C(S)C(=[O:4])[CH2:3]1>>C[C:1](N/C=C(/S)C(=[CH2:3])[OH:4])=[NH:2]
broken C1-C3, N2-H5; formed O4-H5
ΔE = 22 ± 1 kcal/mol

CC1(N)CC(=O)C([SH:1])=[CH:2]N1>>CC1(N)CC(=O)C(=[S:1])[CH2:2]N1
broken S1-H3; formed C2-H3
ΔE = 15 ± 1 kcal/mol

* * *

O=[C:3]=[C:4]1CS1.OPCS[C:2]#[CH:1]>>O=[C:3]1[CH:1]=[C:2](SCPO)[C:4]12CS2
formed C1-C3, C2-C4
ΔE = -61 ± 1 kcal/mol

O=C=C1[CH2:2][S:3]1.OPCSC#[CH:1]>>O=C=C([CH2:2][CH:1]=C=[S+]CPO)[S-:3]
broken C2-S3; formed C1-C2
ΔE = -11 ± 2 kcal/mol

C#CSCP[OH:1].O=[C:2]=[C:3]1CS1>>C#CSCP[O:1][C:2](=O)[CH:3]1CS1
broken O1-H4; formed O1-C2, H4-C3
ΔE = -52 ± 1 kcal/mol

C#CSCP[OH:1].C1SC1=[C:3]=[O:2]>>C#CSCP[O:1]/[C:3](=C1\CS1)[OH:2]
broken O1-H4; formed O1-C3, H4-O2
ΔE = -16 ± 1 kcal/mol

C(=[O:3])=[C:4]1C[S:5]1.OPCS[C:2]#[CH:1]>>OPCS[C:2]1=[CH:1][O:3]C#[C:4]C[S:5]1
broken C4-S5; formed C1-O3, C2-S5
ΔE = -8 ± 1 kcal/mol

* * *

CCC1=C(N)C(=[O:1])[NH:2]C1>>CCC1=C(N)C([OH:1])=[N:2]C1
broken N2-H3; formed O1-H3
ΔE = 13 ± 1 kcal/mol

CC[C:1]1=C(N)C(=O)N[CH2:2]1>>CC[CH:1]1C(N)=C([O-])[NH+]=[CH:2]1
broken C2-H3; formed C1-H3
ΔE = 44 ± 1 kcal/mol

CCC1=C(N)C(=O)[NH:1][CH2:2]1>>CCC1=[CH:2][NH2+:1]C([O-])=C1N
broken C2-H3; formed N1-H3
ΔE = 45 ± 1 kcal/mol

CC[C:1]1=C(N)C(=O)[NH:2]C1>>CC[CH:1]1C[N:2]=C([O-])C1=[NH2+]
broken N2-H3; formed C1-H3
ΔE = 35 ± 1 kcal/mol

CCC1=[C:1](N)[C:2](=O)[NH:3]C1>>CC/C(C[N:3]=[C:2]=O)=[CH:1]\N
broken C1-C2, N3-H4; formed C1-H4
ΔE = 20 ± 1 kcal/mol

* * *

FC1(/C(=N/[CH2:2][Cl:3])[OH:1])CS1>>FC1(C(N=[CH2:2])=[O:1])CS1.[ClH:3]
broken O1-H4, C2-Cl3; formed Cl3-H4
ΔE = 13 ± 1 kcal/mol

O/C(=N\CCl)[C:1]1(F)[CH2:2][S:3]1>>OC(=N\CCl)/[C:1](F)=[CH:2]\[SH:3]
broken C1-S3, C2-H4; formed S3-H4
ΔE = -1 ± 1 kcal/mol

FC1(/C(=N/[CH2:2]Cl)[OH:1])CS1>>FC1(C(/N=[CH:2]/Cl)=[O:1])CS1.[H:3][H:4]
broken O1-H3, C2-H4; formed H3-H4
ΔE = 28 ± 1 kcal/mol

O/C(=N\[CH2:1]Cl)[C:2]1(F)C[S:3]1>>OC(/N=[CH:1]\Cl)=[C:2](/F)C[SH:3]
broken C1-H4, C2-S3; formed S3-H4
ΔE = 8 ± 1 kcal/mol

O/C(=N\[CH2:1]Cl)[C:2]1(F)C[S:3]1>>OC(/N=[CH:1]/Cl)=[C:2](/F)C[SH:3]
broken C1-H4, C2-S3; formed S3-H4
ΔE = 7 ± 1 kcal/mol